Calculated reaction energies (gas phase, no zero-point energy; reactants and products apart; closed-shell steps only)

reaction, reaction energy (kcal/mol)
C[SiH2][C@@H]1C[C@H](C)[C@@H](Br)C1>>Br.C[SiH2]C1CC=C(C)C1  18.0 ± 0.7
C[SiH2][C@@H]1C[C@H](C)[C@@H](Br)C1>>C/[SiH]=C/C[C@H](C)[C@H](C)Br  32.7 ± 0.6
C[SiH2][C@@H]1C[C@H](C)[C@@H](Br)C1>>C=C[C@@H](Br)C[C@@H](C)[SiH2]C  17.8 ± 0.6
CC[SiH2]O.NNC1(O)CN1>>CC[Si@@H](O)N[C@@](C)(O)NN  -65.6 ± 0.7
C#C/C(=N\SS)NCC>>C=C=C(N=S=S)NCC  8.4 ± 0.6
C#C/C(=N\SS)NCC>>CCNC(=C=CS)N=S  23.2 ± 2.1
C#C/C(=N\SS)NCC>>C#C/C(=N\CC)NSS  -0.1 ± 0.6
C#C/C(=N\SS)NCC>>C#C.CCN=C=NSS  27.5 ± 0.6
C=CSC1(F)CC1>>C=C(F)CCC=S  -13.1 ± 0.5
C=CSC1(F)CC1>>CC=S.FC1=CC1  51.1 ± 0.5
C=CSC1(F)CC1>>C=CSC1=CC1.F  33.9 ± 0.5
C=CSC1(F)CC1>>C=CSC(=C)CF  -7.0 ± 0.5
C=CSC1(F)CC1>>FC1(CC=S)CC1  -4.2 ± 0.5
O[C@@H]1C[C@@H]1Cl.[O-]B1COC1=[SH+]>>O=CC[C@H](Cl)[C@]1(S)OCB1O  -62.0 ± 0.8
O[C@@H]1C[C@@H]1Cl.[O-]B1COC1=[SH+]>>O=CCC(Cl)[B-]1(O)COC1=[SH+]  -44.3 ± 0.8
CC1=NCCC(C)(O)C1>>C=C1CC(C)(O)CCN1  5.7 ± 0.6
CC1=NCCC(C)(O)C1>>C=C1CCN=C(C)C1.O  16.3 ± 0.6
CC1=NCCC(C)(O)C1>>CC/N=C(/C)CC(C)=O  10.7 ± 0.6
CC1=NCCC(C)(O)C1>>C.CC1=NCCC(=O)C1  10.1 ± 0.6